Calculated reactions (electronic energies, gas phase; products apart; closed-shell steps only)

C[C@@:1]1(N)[S:2]N=[N:3][C@@H:4]1CN>>C/[C:1](N)=[CH:4]/CN.[N+]([S-:2])#[N:3]
broken C1-S2, N3-C4
activation energy 30.5 ± 0.6 kcal/mol   ΔE = 2.1 ± 0.7 kcal/mol

C[C@]1(N)[C@@H](C[NH2:3])N=[N:2][S:1]1>>C[C@](N)([C@H]1C[NH:3][N:2]=N1)[SH:1]
broken S1-N2, N3-H4; formed S1-H4, N2-N3
activation energy 35.8 ± 0.6 kcal/mol   ΔE = 8.4 ± 0.6 kcal/mol

C[C@@]1(N)S[N:1]=N[C@@H:2]1[CH2:3][NH2:4]>>CC1(N)S[NH:1]N=[CH:2]1.[CH2:3]=[NH:4]
broken C2-C3, N4-H5; formed N1-H5
activation energy 51.1 ± 0.6 kcal/mol   ΔE = 30.2 ± 0.6 kcal/mol


CC[C:1](CO)([CH3:2])[S:3][NH2:4]>>CC[C:1](CO)=[CH2:2].[S-:3][NH3+:4]
broken C1-S3, C2-H5; formed N4-H5
activation energy 47.2 ± 0.6 kcal/mol   ΔE = 40.5 ± 0.6 kcal/mol

CC[C:1](CO)([CH3:2])[S:3]N>>CC[C:1](CO)=[CH2:2].N[SH:3]
broken C1-S3, C2-H4; formed S3-H4
activation energy 69.9 ± 0.6 kcal/mol   ΔE = 26.0 ± 0.6 kcal/mol

CC[C:1](C)(SN)[CH2:2][OH:3]>>CC[CH:1](C)SN.[CH2:2]=[O:3]
broken C1-C2, O3-H4; formed C1-H4
activation energy 89.0 ± 0.6 kcal/mol   ΔE = 19.7 ± 0.6 kcal/mol

CC[C:1](C)([CH2:2]O)[S:3][NH2:4]>>CC[C:1](C)([S:3][CH2:2]O)[NH2:4]
broken C1-C2, S3-N4; formed C1-N4, C2-S3
activation energy 89.2 ± 0.7 kcal/mol   ΔE = -3.7 ± 0.6 kcal/mol

C[C:3](CO)([CH2:2][CH3:1])[S:4]N>>C[C:3](CO)([CH3:1])[CH2:2][S:4]N
broken C1-C2, C3-S4; formed C1-C3, C2-S4
activation energy 89.3 ± 0.6 kcal/mol   ΔE = -4.1 ± 0.6 kcal/mol


CC#CC(C)C/C([OH:1])=[CH:2]/C>>CC#CC(C)CC(=[O:1])[CH2:2]C
broken O1-H3; formed C2-H3
activation energy 64.5 ± 0.4 kcal/mol   ΔE = -9.6 ± 0.4 kcal/mol

CC#[C:1][CH:2](C)[CH2:3]/C(O)=C/C>>C/C=C(O)/[CH:3]=[CH:2]/C.CC#[CH:1]
broken C1-C2, C3-H4; formed C1-H4
activation energy 108.4 ± 0.4 kcal/mol   ΔE = 24.2 ± 0.4 kcal/mol


O=[C:1]1[CH2:2]C2=C[CH:3]2[O:4]1>>C1=[CH:3]C1=[CH2:2].O=[C:1]=[O:4]
broken C1-C2, C3-O4
activation energy 18.4 ± 0.3 kcal/mol   ΔE = -10.2 ± 0.3 kcal/mol

C1=C2C1OC(=[O:1])[CH2:2]2>>C1=C2C1OC([OH:1])=[CH:2]2
broken C2-H3; formed O1-H3
activation energy 76.9 ± 0.3 kcal/mol   ΔE = 22.3 ± 0.3 kcal/mol